Isomers, calculated energies in kJ/mol (electronic energies, gas phase; best shapes found; from a machine-learned potential, ±2 kJ/mol)

N=C(N)CF < N=C(F)CN < NC1(F)CN1 < [CH2-]/[NH+]=C(\N)F
0, 5, 83, 205

---

C=N/C=N\C(C)=N < C/N=C\N(C)C#N < C/N=C\N1CC1=N < C/N=C\N1N=C1C < C=N[C@@H]1N2N[C@@]12C
0, 4, 115, 188, 235